Computed reactions, easiest found (electronic energies, gas phase; products apart; closed-shell steps only)

C=C=C1CC2N(C1=N)C2(C)C
- C=C=C1CC(C(=C)C)N=C1N: ΔE = -17.7 ± 0.8 kcal/mol, barrier 43.0 ± 0.8 kcal/mol
- C#CC1=C(N)N2C(C1)C2(C)C: ΔE = -0.5 ± 0.8 kcal/mol, barrier 54.8 ± 0.8 kcal/mol
- C=C=C1CC(C(=C)C)NC1=N: ΔE = -15.2 ± 0.8 kcal/mol, barrier 57.5 ± 0.8 kcal/mol
- C=C[C@@]12C[C@H]3N(C1=N)[C@@]3(C)C2: ΔE = -21.9 ± 0.8 kcal/mol, barrier 74.3 ± 2.1 kcal/mol
- C=C=CCC1N(C#N)C1(C)C: ΔE = 8.1 ± 0.8 kcal/mol, barrier 92.6 ± 0.8 kcal/mol
- CC1(C)C2CC3=CCN=C3N21: ΔE = -22.2 ± 0.8 kcal/mol, barrier 103.3 ± 0.8 kcal/mol

C#CC1=C=CCC(C)N1
- C=C1C2=C1NC(C)C=C2: ΔE = -7.9 ± 0.7 kcal/mol, barrier 66.8 ± 0.6 kcal/mol
- C#C[C@@H]1C2=CC[C@H](C)N21: ΔE = 12.2 ± 0.7 kcal/mol, barrier 79.2 ± 2.1 kcal/mol
- CC1CC=C2C=CC2=N1: ΔE = -41.8 ± 0.7 kcal/mol, barrier 81.3 ± 2.1 kcal/mol

C/C(O)=C(\F)C(C)C(C)C
- CC(=O)[C@@H](F)[C@H](C)C(C)C: ΔE = -12.2 ± 0.7 kcal/mol, barrier 61.8 ± 0.7 kcal/mol
- C/C=C(\F)C(C)O.C=CC: ΔE = 24.6 ± 0.7 kcal/mol, barrier 62.4 ± 0.7 kcal/mol
- C/C=C(/F)C(C)O.C=CC: ΔE = 26.3 ± 0.7 kcal/mol, barrier 65.4 ± 0.7 kcal/mol
- C/C=C(/F)C(C)=O.CCC: ΔE = 10.6 ± 0.7 kcal/mol, barrier 70.6 ± 0.7 kcal/mol
- CC(O)=C=C(C)C(C)C.F: ΔE = 21.6 ± 0.7 kcal/mol, barrier 74.5 ± 0.7 kcal/mol
- C=C=C(F)C(C)C(C)C.O: ΔE = 30.8 ± 0.7 kcal/mol, barrier 84.5 ± 0.7 kcal/mol
- C[C@@H]1C(C)(C)[C@]1(F)[C@@H](C)O: ΔE = 6.6 ± 0.7 kcal/mol, barrier 84.8 ± 2.1 kcal/mol
- C.CC(C)C(C)C(F)=C=O: ΔE = 27.0 ± 0.7 kcal/mol, barrier 93.3 ± 0.7 kcal/mol

C=C(/N=N/C)N1C=N1
- C=C(N=C=N)/N=N/C: ΔE = -59.2 ± 0.6 kcal/mol, barrier 14.0 ± 2.1 kcal/mol
- C=C1[N-]N(C)C2N=[N+]12: ΔE = 7.2 ± 2.1 kcal/mol, barrier 14.4 ± 0.6 kcal/mol

CNCC(=C=CS)SC
- CNCC#CC=S.CS: ΔE = 23.1 ± 0.6 kcal/mol, barrier 41.4 ± 0.6 kcal/mol
- CNC/C(=C\C=S)SC: ΔE = -19.0 ± 0.6 kcal/mol, barrier 46.0 ± 0.6 kcal/mol
- C=S.CNCC#CCS: ΔE = 29.9 ± 0.6 kcal/mol, barrier 47.2 ± 0.6 kcal/mol
- CNCC(SC)C1=CS1: ΔE = 16.1 ± 0.6 kcal/mol, barrier 59.9 ± 0.6 kcal/mol
- C#C/C(=C/NC)SC.S: ΔE = 12.5 ± 0.6 kcal/mol, barrier 61.4 ± 0.7 kcal/mol

CS[C@@](C)(S)[C@@H](N)O
- CC(=S)C(N)O.CS: ΔE = 18.4 ± 0.6 kcal/mol, barrier 35.3 ± 0.6 kcal/mol
- CSC(C)(S)C=O.N: ΔE = 11.4 ± 0.6 kcal/mol, barrier 37.3 ± 0.6 kcal/mol
- C=C(SC)C(N)O.S: ΔE = 22.3 ± 0.6 kcal/mol, barrier 52.6 ± 0.6 kcal/mol
- CSC(C)(S)C=N.O: ΔE = 14.5 ± 0.6 kcal/mol, barrier 57.1 ± 0.6 kcal/mol
- CSC(C)S.NC=O: ΔE = 1.5 ± 0.6 kcal/mol, barrier 70.6 ± 0.7 kcal/mol

COC/C(C)=C(/C)CO
- C=C(C)C(C)CO.C=O: ΔE = 8.9 ± 0.4 kcal/mol, barrier 50.3 ± 0.4 kcal/mol
- C=C(C)/C(C)=C/OC.O: ΔE = 4.2 ± 0.4 kcal/mol, barrier 67.5 ± 0.4 kcal/mol
- C=C(C)/C(C)=C/O.CO: ΔE = 8.0 ± 0.4 kcal/mol, barrier 68.1 ± 0.4 kcal/mol
- COC[C@@H](C)[C@@]1(C)CO1: ΔE = 8.6 ± 0.4 kcal/mol, barrier 70.0 ± 0.4 kcal/mol
- C=C(C)C(=C)COC.O: ΔE = 9.3 ± 0.4 kcal/mol, barrier 83.8 ± 0.4 kcal/mol

N[C@@]12C[C@@](CCl)(C=N1)CO2
- C=O.NC1=NC=C(CCl)C1: ΔE = 14.4 ± 0.7 kcal/mol, barrier 26.9 ± 0.7 kcal/mol
- NC1=NCC(C=O)(CCl)C1: ΔE = -13.8 ± 0.7 kcal/mol, barrier 45.6 ± 0.7 kcal/mol
- N=C1CC(CO)(CCl)C=N1: ΔE = -2.5 ± 0.7 kcal/mol, barrier 51.5 ± 0.8 kcal/mol
- N=CC1(CCl)C=C(N)OC1: ΔE = 5.6 ± 0.7 kcal/mol, barrier 60.4 ± 0.7 kcal/mol
- N=CC1(CCl)COC(=N)C1: ΔE = -0.6 ± 0.7 kcal/mol, barrier 60.9 ± 0.7 kcal/mol
- CC1(CCl)C=NC(=N)OC1: ΔE = 0.0 ± 0.7 kcal/mol, barrier 79.6 ± 0.7 kcal/mol

CCO/C(C)=C(\C)F
- C=C.CC(=O)C(C)F: ΔE = 4.9 ± 0.6 kcal/mol, barrier 45.3 ± 0.6 kcal/mol
- CCC(C)(F)C(C)=O: ΔE = -25.7 ± 0.6 kcal/mol, barrier 73.7 ± 2.1 kcal/mol
- C=C=C(C)OCC.F: ΔE = 24.9 ± 0.6 kcal/mol, barrier 74.9 ± 0.6 kcal/mol
- C=C=C(C)F.CCO: ΔE = 33.7 ± 0.6 kcal/mol, barrier 81.6 ± 0.6 kcal/mol

OCC1=CNCN=N1
- C=N/N=C(\C=N)CO: ΔE = 6.2 ± 0.6 kcal/mol, barrier 29.4 ± 0.6 kcal/mol
- OCC1=NNCN=C1: ΔE = -5.9 ± 0.6 kcal/mol, barrier 47.5 ± 0.6 kcal/mol
- OCC1=NN=CNC1: ΔE = -9.5 ± 0.6 kcal/mol, barrier 50.1 ± 0.6 kcal/mol
- OCC1=NN2CN2C1: ΔE = 27.2 ± 0.6 kcal/mol, barrier 67.4 ± 0.6 kcal/mol
- C1N=NC2(CN1)CO2: ΔE = 20.8 ± 0.6 kcal/mol, barrier 85.0 ± 0.6 kcal/mol

C=C=C(C=N)OC#CCl
- N=CC#CCC(Cl)=C=O: ΔE = -42.6 ± 0.6 kcal/mol, barrier 19.9 ± 0.6 kcal/mol
- C=C=C=CNC(Cl)=C=O: ΔE = -28.6 ± 0.6 kcal/mol, barrier 34.8 ± 0.6 kcal/mol
- C#C/C(=C\N)OC#CCl: ΔE = -0.7 ± 0.6 kcal/mol, barrier 42.0 ± 0.6 kcal/mol

C=CC(F)(C(=O)F)C(C)C
- C/C=C(\F)C(=O)F.C=CC: ΔE = 22.5 ± 0.7 kcal/mol, barrier 57.2 ± 0.7 kcal/mol
- C=CC(C(=O)F)=C(C)C.F: ΔE = 8.2 ± 0.7 kcal/mol, barrier 67.5 ± 0.7 kcal/mol
- CC(C)[C@@]1(C(=O)F)C[C@@H]1F: ΔE = 6.1 ± 0.7 kcal/mol, barrier 73.2 ± 2.1 kcal/mol
- C=C=C(C(=O)F)C(C)C.F: ΔE = 18.6 ± 0.7 kcal/mol, barrier 75.1 ± 0.7 kcal/mol
- CC(C)[C@@]1(F)C(=O)C[C@H]1F: ΔE = 14.8 ± 0.7 kcal/mol, barrier 85.0 ± 0.8 kcal/mol
- C=CC(F)(F)C(C)C.[C-]#[O+]: ΔE = 7.0 ± 0.7 kcal/mol, barrier 86.2 ± 0.7 kcal/mol